Computed activation energies (gas phase, electronic energies; closed-shell steps only; machine-learned potential)

{
 "reactant": "CCC1CCCC(=O)C1",
 "reactions_kj_mol": [
  {
   "product": "CCC1C=C(O)CCC1",
   "barrier": 307,
   "error": 2,
   "type": "[1,3] hydrogen shift"
  },
  {
   "product": "C=C(O)CC/C=C/CC",
   "barrier": 318,
   "error": 2
  },
  {
   "product": "C=CC(CC)CC(=C)O",
   "barrier": 327,
   "error": 2
  },
  {
   "product": "C=CCC(CC)CC=O",
   "barrier": 354,
   "error": 2
  },
  {
   "product": "CCCC(C=C=O)CC",
   "barrier": 382,
   "error": 2
  },
  {
   "product": "CCC(C)CCC=C=O",
   "barrier": 383,
   "error": 2
  },
  {
   "product": "CC/C=C/CCC(C)=O",
   "barrier": 415,
   "error": 9
  },
  {
   "product": "C/C=C/CCCC(C)=O",
   "barrier": 428,
   "error": 2
  }
 ]
}

* * *

{
 "reactant": "CC(C)(C)[N+]#C/C=C/C1CC1",
 "reactions_kj_mol": [
  {
   "product": "CC1(C)CC(C2CC2)CC#[N+]1",
   "barrier": 443,
   "error": 3
  }
 ]
}

* * *

{
 "reactant": "CCC1(N)NCCCO1",
 "reactions_kj_mol": [
  {
   "product": "CCC(=N)NCCCO",
   "barrier": 191,
   "error": 3
  },
  {
   "product": "CC/C(N)=N/CCCO",
   "barrier": 196,
   "error": 3
  },
  {
   "product": "CCC1=NCCCO1.N",
   "barrier": 244,
   "error": 3,
   "type": "loss of ammonia"
  },
  {
   "product": "CCC(=N)OCCCN",
   "barrier": 249,
   "error": 3
  },
  {
   "product": "CCC(=O)NCCCN",
   "barrier": 303,
   "error": 3
  }
 ]
}

* * *

{
 "reactant": "CCC(F)(F)SC",
 "reactions_kj_mol": [
  {
   "product": "C/C=C(\\F)SC.F",
   "barrier": 255,
   "error": 2,
   "type": "loss of hydrogen fluoride"
  },
  {
   "product": "CCC(F)=S.CF",
   "barrier": 355,
   "error": 2,
   "type": "loss of fluoromethane"
  },
  {
   "product": "CSC1(F)CC1.F",
   "barrier": 383,
   "error": 9,
   "type": "loss of hydrogen fluoride"
  },
  {
   "product": "CS[C@H](F)[C@H](C)F",
   "barrier": 395,
   "error": 2
  },
  {
   "product": "C=C.CSC(F)F",
   "barrier": 492,
   "error": 3,
   "type": "loss of ethylene"
  }
 ]
}